Easiest reactions found, calculated (gas phase, no zero-point energy; products apart; from a machine-learned potential, ±0.019 eV)

# N/C(O)=C\SP

| product | barrier (eV) | reaction energy (eV) | kind |
|---|---|---|---|
| [NH3+]/C([O-])=C\SP | 1.74 | +0.87 | [1,3] hydrogen shift |
| O/C(=C/S)NP | 1.94 | +0.42 |  |
| NC(=O)C=S.P | 2.08 | +0.64 |  |
| N=C(O)C=S.P | 2.36 | +1.17 |  |